Loss of methylamine, calculated reaction energy (gas phase, electronic energies; products apart; closed-shell steps only)

reaction energy in kcal/mol
C=C/C(=C/NC)N(S)NC>>C=CC(/C=N/C)=N\S.CN  -11.3 ± 0.7
CNC1CC=C(C)N1>>CC1=CCC=N1.CN  13.8 ± 0.6
CCSNCNC>>C=NSCC.CN  15.6 ± 0.5
C=NC(C)(C)C(NC)NO>>C=NC(C)(C)/C=N\O.CN  10.7 ± 0.7
C/C(CCN)=C(/O)F>>C=C(C)C(=O)F.CN  0.4 ± 0.6
CNC(C)(CO)CCl>>C=C(CO)CCl.CN  22.1 ± 0.6
CNCCCCN=S>>C=CCCN=S.CN  17.9 ± 2.1
CC#CSCN(C)NC>>C=NCSC#CC.CN  -1.7 ± 0.6
C[C@@](O)(CN)[C@@](N)(O)CN>>CC(O)(CN)C(N)=O.CN  -1.1 ± 0.7
CCS[C@@H](O)[C@@H](CC)CN>>CC/C=C(/O)SCC.CN  25.6 ± 0.7
CCN1CCC(O)(CN)C1>>CCN1CCC(=O)C1.CN  14.5 ± 0.7